Lowest calculated barriers found (gas phase, electronic energies; relative to separate molecules; products apart, ions in contact; closed-shell steps only; machine-learned potential)

**CN(O)P(C)O.NCCNP**
→ CNP(C)O.NCC[NH+]=P.[OH-]: barrier 57 ± 2 kcal/mol; energy change +25 ± 2 kcal/mol  (loss of hydroxide)

---

**O=C(S)CC1CC1**
→ OC(=S)CC1CC1: barrier 32 ± 1 kcal/mol; energy change +2 ± 1 kcal/mol  ([1,3] hydrogen shift)
→ O=C1CCCCS1: barrier 65 ± 1 kcal/mol; energy change -24 ± 1 kcal/mol
→ CC1CC1.O=C=S: barrier 72 ± 1 kcal/mol; energy change -7 ± 1 kcal/mol
→ C1=CC1.C=C(O)S: barrier 82 ± 1 kcal/mol; energy change +69 ± 1 kcal/mol
→ O[C@]1(S)C[C@H]2C[C@H]21: barrier 93 ± 1 kcal/mol; energy change +22 ± 1 kcal/mol

---

**O=CCC(=O)S**
→ C=CO.O=C=S: barrier 26 ± 1 kcal/mol; energy change -1 ± 1 kcal/mol
→ O=CCC(O)=S: barrier 32 ± 1 kcal/mol; energy change +2 ± 1 kcal/mol  ([1,3] hydrogen shift)
→ C=C(S)OC=O: barrier 51 ± 1 kcal/mol; energy change +12 ± 1 kcal/mol  ([1,3] shift of a group)
→ C=C=O.O=CS: barrier 58 ± 1 kcal/mol; energy change +25 ± 1 kcal/mol  (loss of ketene)
→ O=C/C=C(\O)S: barrier 61 ± 1 kcal/mol; energy change +1 ± 1 kcal/mol  ([1,3] hydrogen shift)
→ O=C=CC=O.S: barrier 62 ± 1 kcal/mol; energy change +22 ± 1 kcal/mol  (loss of hydrogen sulfide)
→ O=C(S)/C=C/O: barrier 62 ± 1 kcal/mol; energy change +3 ± 1 kcal/mol  ([1,3] hydrogen shift)
→ C=COC(=O)S: barrier 64 ± 1 kcal/mol; energy change +3 ± 1 kcal/mol  ([1,3] shift of a group)

---

**CC(=O)CCC(=O)S**
→ CC(=O)CCC(O)=S: barrier 33 ± 1 kcal/mol; energy change +2 ± 1 kcal/mol  ([1,3] hydrogen shift)
→ CC1(O)CCC(=S)O1: barrier 39 ± 1 kcal/mol; energy change 0 ± 1 kcal/mol
→ CC1(O)CCC(=O)S1: barrier 41 ± 1 kcal/mol; energy change -7 ± 1 kcal/mol
→ CC1(O)CC=C(S)O1: barrier 47 ± 1 kcal/mol; energy change +15 ± 1 kcal/mol
→ CC1=CCC(O)(S)O1: barrier 50 ± 1 kcal/mol; energy change +15 ± 1 kcal/mol
→ C=C1CCC(O)(S)O1: barrier 56 ± 1 kcal/mol; energy change +16 ± 1 kcal/mol
→ CC(=O)CC=C=O.S: barrier 66 ± 1 kcal/mol; energy change +32 ± 1 kcal/mol  (loss of hydrogen sulfide)
→ CCC(C)=O.O=C=S: barrier 72 ± 1 kcal/mol; energy change -6 ± 1 kcal/mol
→ CC(=O)C/C=C(\O)S: barrier 72 ± 1 kcal/mol; energy change +15 ± 1 kcal/mol  ([1,3] hydrogen shift)
→ C/C(O)=C/CC(=O)S: barrier 73 ± 1 kcal/mol; energy change +9 ± 1 kcal/mol  ([1,3] hydrogen shift)